Calculated relative energies of isomers, eV (electronic energies, gas phase; best shapes found; from a machine-learned potential, ±0.03 eV)

CC1=C2CC=C2CCS1  0.00
C=C/C(C#CC)=C/CS  0.83
C=CC1=C=C(C)SCC1  1.03
C=CC(=C=CC)CC=S  1.05
C=C=C=C(C=C)CCS  1.40
C=C[C@@H]1C2=C(C)SC[C@H]21  1.43